Lowest calculated barriers found (gas phase, no zero-point energy; ±0.6 kcal/mol)

C=CC/C(=C\S)N=C
* C=CCC1=NCC1S, activation energy 33 kcal/mol   reaction energy 2 kcal/mol  (ring closure (ring of 4))
* C=CCCN=C=CS, activation energy 34 kcal/mol   reaction energy 8 kcal/mol  ([3,3] sigmatropic shift)
* C=NC1=CSC(C)C1, activation energy 41 kcal/mol   reaction energy -21 kcal/mol
* S[C@H]1C2=NCC[C@H]1C2, activation energy 55 kcal/mol   reaction energy 31 kcal/mol